Calculated reactions and barriers (gas phase, no zero-point energy; products apart; from a machine-learned potential)

reactant: CC1=CO[C:1](C)([Cl:2])[CH2:3]1
product: Cc1co[c:1](C)[cH:3]1.[ClH:2]
bonds: broken C1–Cl2, C3–H4; formed Cl2–H4
barrier: 134 ± 2 kJ/mol
reaction energy: 13 ± 2 kJ/mol

reactant: CC1=[CH:1][O:2][C:3](C)([Cl:4])C1
product: C/C(C[C:3](C)=[O:2])=[CH:1]/[Cl:4]
bonds: broken C1–O2, C3–Cl4; formed C1–Cl4
barrier: 256 ± 2 kJ/mol
reaction energy: 5 ± 2 kJ/mol

reactant: C[C:1]1=C[O:2][C:3](Cl)([CH3:4])C1
product: C[CH:1](C=[O:2])C[C:3](Cl)=[CH2:4]
bonds: broken O2–C3, C4–H5; formed C1–H5
barrier: 319 ± 2 kJ/mol
reaction energy: 41 ± 2 kJ/mol

reactant: C=CPC(=[CH2:1])[O:2][CH2:3][OH:4]
product: C=CPC([CH3:1])=[O:2].[CH2:3]=[O:4]
bonds: broken O2–C3, O4–H5; formed C1–H5
barrier: 143 ± 2 kJ/mol
reaction energy: 10 ± 2 kJ/mol

reactant: C=C(OCO)[PH:3][CH:2]=[CH2:1]
product: C=C(OCO)[P:3]1[CH2:1][CH2:2]1
bonds: broken P3–H4; formed C1–P3, C2–H4
barrier: 202 ± 9 kJ/mol
reaction energy: -30 ± 2 kJ/mol

reactant: C=CPC(=C)[O:1][CH2:2][OH:3]
product: C=CPC(=C)[OH:1].[CH2:2]=[O:3]
bonds: broken O1–C2, O3–H4; formed O1–H4
barrier: 207 ± 2 kJ/mol
reaction energy: 60 ± 2 kJ/mol

reactant: C=C[PH:1][C:2](=C)[O:3]CO
product: C=C[P:1]=[C:2]=C.OC[OH:3]
bonds: broken P1–H4, C2–O3; formed O3–H4
barrier: 239 ± 2 kJ/mol
reaction energy: 81 ± 2 kJ/mol

reactant: C=C[PH:1][C:2](OCO)=[CH2:3]
product: C=C[P:1]1[CH:2](OCO)[CH2:3]1
bonds: broken P1–H4; formed P1–C3, C2–H4
barrier: 240 ± 9 kJ/mol
reaction energy: -14 ± 2 kJ/mol